Easiest reactions found, calculated (electronic energies, gas phase; products apart; closed-shell steps only; machine-learned potential, ±2 kJ/mol)

Start: CC(F)C/C=N/N
* CC(F)CC#N.N, ΔE = -83 kJ/mol, barrier 255 kJ/mol  (loss of ammonia)
* CC(F)CCN=N, ΔE = 22 kJ/mol, barrier 295 kJ/mol  ([1,3] hydrogen shift)